Lowest calculated barriers found (electronic energies, gas phase; products apart)

Reactions of C=C(CCON=S)N=S

| product | barrier (kJ/mol) | reaction energy (kJ/mol) |
|---|---|---|
| C=C1CCON([S-])[S+]=N1 | 43 ± 9 | -27 ± 9 |
| S=[N+]=C1CCON([S-])C1 | 73 ± 9 | -57 ± 9 |
| C=C1CCOSN1S#N | 86 ± 9 | -144 ± 9 |
| C=CC(=C)N=S.O=NS | 215 ± 9 | +62 ± 9 |
| C=C(CC[N+](=O)[S-])N=S | 251 ± 9 | -49 ± 9 |

Reactions of C=C(C)N(N)C(O)CO

| product | barrier (kJ/mol) | reaction energy (kJ/mol) |
|---|---|---|
| CC(C)=NN.O=CCO | 128 ± 3 | +18 ± 3 |
| CC(C)=NN.O/C=C\O | 243 ± 3 | +47 ± 3 |
| C=C(C)NN.O/C=C\O | 314 ± 3 | +96 ± 3 |
| C=C(C)N(N)C(=C)O.O | 327 ± 3 | +42 ± 3 |
| C=C(C)N(N)/C=C/O.O | 340 ± 3 | +72 ± 3 |